Computed reactions, easiest found (gas phase, no zero-point energy; products apart; machine-learned potential, ±0.7 kcal/mol)

reaction, reaction energy, barrier (kcal/mol)
OCCC(=[OH+])O[B-](F)(F)F>>OCCC(O)(F)OB(F)F  +21.7  34.4
OCCC(=[OH+])O[B-](F)(F)F>>OC1([OH+][B-](F)(F)F)CCO1  +28.4  52.5
OCCC(=[OH+])O[B-](F)(F)F>>C=CC(=[OH+])O[B-](F)(F)F.O  +11.4  55.1
OCCC(=[OH+])O[B-](F)(F)F>>FB(F)F.OCC=C(O)O  +36.0  77.8